Calculated start, saddle point and product (gas phase, no zero-point energy; from a machine-learned potential, ±0.03 eV)

N[C@]1(OP)P[C@@H](OF)NS1 → N[C@]1(OP)PO[C@@H](F)NS1

17
reactant, positions in Å
N 1.3 -0.5 0.8
C 0.1 -0.7 0.2
O -0.4 -2.1 0.3
P -0.7 -2.8 1.7
P 0.1 -0.3 -1.7
C -0.3 1.5 -1.4
O -1.5 1.6 -2.2
F -1.7 3.1 -2.2
N -0.5 1.8 0.0
S -1.2 0.4 0.8
H 2.1 -1.0 0.4
H 1.3 -0.6 1.8
H -1.4 -1.8 2.4
H 0.5 -2.6 2.4
H 1.5 -0.1 -1.8
H 0.5 2.1 -1.7
H 0.3 2.1 0.5

17
transition state, 0.68 eV above the reactant
N 1.4 -0.6 0.7
C 0.1 -0.7 0.1
O -0.5 -2.0 0.2
P -0.8 -2.8 1.7
P 0.2 -0.4 -1.8
C -0.2 1.7 -1.3
O -1.2 1.2 -2.0
F -2.2 2.8 -2.1
N -0.3 1.8 0.1
S -1.1 0.5 0.8
H 2.1 -1.1 0.3
H 1.3 -0.7 1.7
H -1.5 -1.7 2.3
H 0.4 -2.6 2.4
H 1.5 0.1 -1.8
H 0.5 2.4 -1.7
H 0.5 2.2 0.5

17
product, -3.93 eV relative to the reactant
N 1.3 -0.6 0.7
C 0.1 -0.7 0.1
O -0.6 -2.0 0.2
P -0.9 -2.8 1.6
P 0.2 -0.4 -1.8
C -0.6 2.0 -1.4
O -0.8 0.8 -2.0
F -1.7 2.8 -1.6
N -0.4 1.9 0.0
S -1.1 0.6 0.8
H 2.0 -1.3 0.3
H 1.3 -0.8 1.7
H -1.4 -1.7 2.4
H 0.3 -2.7 2.3
H 1.4 0.3 -1.7
H 0.3 2.6 -1.8
H 0.6 2.1 0.3

Changing bonds at start, saddle and product (Å; atoms numbered as listed): P5–C6 1.90, 2.25, 2.64; O7–F8 1.46, 1.80, 2.18; P5–O7 2.56, 2.17, 1.64; C6–F8 2.27, 2.33, 1.36


O[C]CC(F)(F)F → O/C=C\C(F)(F)F ([1,2] hydrogen shift)

10
reactant, positions in Å
C -1.5 0.2 0.6
O -1.0 1.3 1.2
C -0.5 -0.6 -0.1
C 0.8 -0.1 -0.5
F 1.5 0.3 0.6
F 0.7 1.0 -1.3
F 1.6 -1.0 -1.1
H -0.1 1.4 1.0
H -1.0 -1.0 -1.0
H -0.4 -1.5 0.5

10
transition state, 1.20 eV above the reactant
C -1.4 0.0 0.7
O -1.0 1.0 1.5
C -0.5 -0.5 -0.3
C 0.9 -0.0 -0.7
F 1.5 0.5 0.4
F 0.8 1.0 -1.6
F 1.6 -1.0 -1.2
H -0.1 1.3 1.3
H -1.0 -1.1 -1.0
H -0.9 -1.2 0.7

10
product, -2.12 eV relative to the reactant
C -1.0 -0.3 0.8
O -0.6 0.4 1.9
C -0.4 -0.4 -0.4
C 0.8 0.2 -0.9
F 1.4 1.0 0.1
F 0.6 1.0 -1.9
F 1.7 -0.7 -1.2
H 0.2 0.8 1.6
H -0.9 -1.1 -1.1
H -1.9 -0.8 1.0

Changing bonds at start, saddle and product (Å; atoms numbered as listed): C3–H10 1.09, 1.33, 2.09; C1–H10 2.09, 1.31, 1.08


CN([SiH3])C1C=NC(=O)C1 → C[N+](=[SiH-])C1CNC(=O)C1

19
reactant, positions in Å
C -0.3 -1.3 1.7
N 0.1 -0.1 1.0
Si 1.8 0.2 0.9
C -0.8 0.2 -0.1
C -0.6 1.6 -0.6
N -0.5 1.8 -1.9
C -0.7 0.5 -2.4
O -0.8 0.3 -3.6
C -0.7 -0.6 -1.3
H 0.4 -1.5 2.6
H -0.3 -2.2 1.1
H -1.3 -1.2 2.1
H 2.0 1.6 0.4
H 2.6 -0.7 0.0
H 2.3 0.1 2.3
H -1.8 0.2 0.4
H -0.5 2.5 0.1
H -1.5 -1.3 -1.5
H 0.2 -1.2 -1.4

19
transition state, 2.13 eV above the reactant
C 0.1 -1.5 1.7
N 0.3 -0.3 0.9
Si 1.8 0.4 0.6
C -0.8 0.3 0.2
C -0.4 1.6 -0.4
N 0.2 1.4 -1.6
C -0.1 0.1 -2.1
O 0.3 -0.4 -3.1
C -1.1 -0.5 -1.1
H 1.0 -1.8 2.2
H -0.2 -2.4 1.0
H -0.7 -1.4 2.4
H 0.4 2.0 0.4
H 2.0 1.1 -0.7
H 2.8 -0.2 1.4
H -1.7 0.3 0.9
H -1.1 2.4 -0.4
H -2.1 -0.3 -1.5
H -1.0 -1.6 -1.0

19
product, -0.07 eV relative to the reactant
C 0.0 -1.5 1.8
N 0.5 -0.4 1.0
Si 2.1 0.2 1.0
C -0.6 0.2 0.2
C -0.3 1.6 -0.3
N 0.3 1.4 -1.6
C -0.0 0.1 -2.1
O 0.3 -0.3 -3.2
C -0.9 -0.6 -1.1
H 0.8 -2.0 2.3
H -0.4 -2.3 1.1
H -0.8 -1.2 2.5
H 0.4 2.2 0.3
H 0.8 2.0 -2.1
H 2.6 -0.9 1.9
H -1.5 0.3 0.9
H -1.2 2.2 -0.4
H -1.9 -0.5 -1.4
H -0.6 -1.6 -1.0

Changing bonds at start, saddle and product (Å; atoms numbered as listed): Si3–H13 1.47, 2.04, 2.66; Si3–H14 1.48, 1.49, 3.85; C5–H13 2.76, 1.16, 1.09; N6–H14 4.40, 2.01, 1.00